OCS with 10 partners: lowest calculated barriers found (gas phase, no zero-point energy; reactants and products apart; closed-shell steps only)

| partner | products | barrier (kcal/mol) | reaction energy (kcal/mol) |
|---|---|---|---|
| phosphoric acid | OP(O)(O)(O)OCS | 10.6 ± 0.6 | 4.7 ± 0.6 |
| nitrone | C=O.CN(O)CS | 14.5 ± 0.5 | -1.5 ± 0.5 |
| hydrogen fluoride | C=S.F.O | 22.0 ± 0.3 | 15.5 ± 0.3 |
| boron trifluoride | [OH2+]CS[B-](F)(F)F | 27.3 ± 0.5 | 14.0 ± 0.5 |
| phosphaethene | CPOCS | 29.0 ± 0.3 | -34.5 ± 0.3 |
| pyrrole | OCSC1C=CCN1 | 35.4 ± 0.6 | 3.1 ± 0.6 |
| furan | OCSC1C=CCO1 | 36.5 ± 0.6 | -4.7 ± 0.6 |
| silane | [H][H].[SiH3]OCS | 39.6 ± 0.3 | -15.8 ± 0.3 |
| hydrogen cyanide | N=COCS | 54.4 ± 0.4 | -11.1 ± 0.3 |
| phosphine | POCS.[H][H] | 68.5 ± 0.3 | 7.0 ± 0.3 |